Computed reactant, transition state and product (electronic energies, gas phase; machine-learned potential, ±0.8 kcal/mol)

C=NC1(Cl)NCCC/C1=N\O → C=NC1=[NH+]CCC/C1=N\O.[Cl-] (dissociation)

21
reactant, positions in Å
C -2.69 -0.57 -1.54
N -1.58 0.03 -1.53
C -0.83 0.22 -0.33
Cl -1.96 -0.01 1.27
N -0.29 1.50 -0.32
C 0.56 1.86 0.81
C 1.74 0.91 0.84
C 1.27 -0.54 0.94
C 0.22 -0.83 -0.09
N 0.10 -1.91 -0.77
O 1.09 -2.84 -0.44
H -3.19 -0.93 -0.64
H -3.17 -0.70 -2.50
H -0.99 2.20 -0.55
H 0.89 2.89 0.65
H 0.01 1.81 1.75
H 2.39 1.15 1.69
H 2.33 1.05 -0.07
H 2.10 -1.23 0.82
H 0.83 -0.71 1.92
H 0.89 -3.56 -1.04

21
transition state, 8.6 kcal/mol above the reactant
C -2.64 -0.40 -1.46
N -1.44 -0.04 -1.68
C -0.52 0.19 -0.71
Cl -2.64 0.80 1.50
N -0.39 1.39 -0.21
C 0.54 1.74 0.86
C 1.77 0.87 0.81
C 1.37 -0.60 0.81
C 0.41 -0.87 -0.30
N 0.24 -1.99 -0.92
O 1.08 -2.96 -0.43
H -3.03 -0.51 -0.45
H -3.27 -0.55 -2.33
H -1.25 1.94 -0.24
H 0.79 2.79 0.73
H -0.02 1.62 1.79
H 2.40 1.09 1.67
H 2.35 1.09 -0.09
H 2.23 -1.26 0.71
H 0.87 -0.85 1.75
H 0.86 -3.72 -0.97

21
product, +0.4 kcal/mol relative to the reactant
C -2.68 -0.11 -1.37
N -1.43 -0.26 -1.57
C -0.56 -0.07 -0.53
Cl -2.75 2.85 -0.28
N -0.63 1.02 0.17
C 0.35 1.40 1.18
C 1.71 0.78 0.88
C 1.57 -0.73 0.73
C 0.50 -1.06 -0.26
N 0.36 -2.17 -0.89
O 1.35 -3.07 -0.54
H -3.11 0.03 -0.38
H -3.34 -0.14 -2.23
H -1.46 1.75 -0.03
H 0.39 2.48 1.18
H -0.02 1.08 2.16
H 2.40 1.02 1.68
H 2.10 1.21 -0.04
H 2.50 -1.19 0.40
H 1.32 -1.20 1.69
H 1.15 -3.83 -1.09

Bond lengths, start to saddle to product (Å; atoms in order): C3–Cl4 1.97, 3.13, 3.66


C=NC(O)(CBr)C(C)(C)CN → CC1(C)CNCNC1(O)CBr

26
reactant, positions in Å
C 1.10 -0.59 2.30
N 0.12 0.08 1.86
C 0.21 0.78 0.58
O -0.44 2.02 0.78
C 1.63 1.04 0.07
Br 2.64 2.18 1.28
C -0.63 0.04 -0.51
C -1.89 -0.55 0.12
C -1.06 1.03 -1.59
C 0.16 -1.07 -1.24
N 0.77 -2.06 -0.35
H 2.04 -0.74 1.79
H 0.98 -1.07 3.27
H -0.16 2.35 1.63
H 2.20 0.12 -0.04
H 1.60 1.58 -0.87
H -2.52 -0.96 -0.67
H -1.67 -1.34 0.84
H -2.44 0.22 0.65
H -1.73 1.79 -1.19
H -0.22 1.53 -2.06
H -1.60 0.48 -2.38
H 0.96 -0.61 -1.83
H -0.54 -1.51 -1.96
H 0.06 -2.53 0.19
H 1.22 -2.77 -0.91

26
transition state, 41.0 kcal/mol above the reactant
C 1.39 -1.09 1.34
N 0.32 -0.24 1.74
C 0.02 0.72 0.71
O -1.00 1.56 1.21
C 1.20 1.62 0.31
Br 2.16 2.32 1.84
C -0.54 0.02 -0.58
C -1.98 -0.44 -0.32
C -0.55 0.91 -1.83
C 0.33 -1.21 -0.88
N 0.59 -1.96 0.38
H 2.25 -0.66 0.82
H 1.73 -1.73 2.15
H -0.90 1.49 2.17
H 1.95 1.12 -0.30
H 0.83 2.49 -0.22
H -2.32 -1.08 -1.14
H -2.08 -0.99 0.61
H -2.64 0.43 -0.26
H -1.12 1.82 -1.63
H 0.45 1.18 -2.15
H -1.04 0.38 -2.65
H 1.29 -0.92 -1.31
H -0.18 -1.86 -1.58
H -0.24 -1.53 1.13
H 0.86 -2.93 0.23

26
product, -18.2 kcal/mol relative to the reactant
C 1.21 -1.33 1.28
N 0.36 -0.24 1.72
C 0.02 0.70 0.66
O -0.99 1.54 1.15
C 1.25 1.54 0.30
Br 1.98 2.45 1.86
C -0.54 -0.02 -0.61
C -1.93 -0.58 -0.31
C -0.65 0.92 -1.81
C 0.41 -1.17 -0.96
N 0.60 -2.06 0.18
H 2.19 -0.91 1.02
H 1.36 -2.01 2.12
H -0.62 2.01 1.90
H 2.06 0.97 -0.12
H 0.96 2.34 -0.38
H -2.28 -1.13 -1.18
H -1.91 -1.28 0.53
H -2.63 0.22 -0.09
H -1.23 1.80 -1.55
H 0.33 1.24 -2.18
H -1.16 0.41 -2.62
H 1.37 -0.76 -1.33
H -0.03 -1.74 -1.79
H -0.52 -0.62 2.06
H 1.17 -2.85 -0.08

Bond lengths, start to saddle to product (Å; atoms in order): N11–H25 1.01, 1.20, 2.62; C1–N11 3.05, 1.52, 1.46; N2–H25 3.10, 1.53, 1.01